Partners for N=C=NCc1ccco1: lowest calculated barriers found (gas phase, electronic energies; reactants and products apart; ±3 kJ/mol)

- formaldehyde oxide → c1coc(C/N=C2/NCOO2)c1 (barrier -5 kJ/mol, reaction energy -255 kJ/mol)
- hydrogen chloride → N/C(Cl)=N/Cc1ccco1 (barrier 46 kJ/mol, reaction energy -77 kJ/mol)
- formonitrile oxide → c1coc(C/N=c2/[nH]cno2)c1 (barrier 79 kJ/mol, reaction energy -219 kJ/mol)
- hydrazoic acid → [N-]=[N+]=N/C(N)=N\Cc1ccco1 (barrier 86 kJ/mol, reaction energy -87 kJ/mol)
- phosphaethene → CPC1C=CO/C1=C/N=C=N (barrier 93 kJ/mol, reaction energy -70 kJ/mol)
- hydroxyborane → N=C=NCC1=CC(BO)CO1 (barrier 119 kJ/mol, reaction energy -63 kJ/mol)
- hydroxylamine → N#CN1CC12C=CCO2.NO (barrier 145 kJ/mol, reaction energy 113 kJ/mol)